Computed reactions, easiest found (electronic energies, gas phase; reactants and products apart; closed-shell steps only; machine-learned potential)

CN(P)/N=C\Cl
- CN([PH-])/[NH+]=C\Cl: activation energy 2.04 ± 0.02 eV   ΔE 1.73 ± 0.09 eV  ([1,3] hydrogen shift)


C=CC1=C=CCCC1
- C1=C2CC=C2CCC1: activation energy 0.86 ± 0.02 eV   ΔE -1.10 ± 0.01 eV  (ring closure (ring of 4))
- C#CC(=C)C=C.C=C: activation energy 2.17 ± 0.02 eV   ΔE 0.89 ± 0.01 eV  (retro-[4+2] cycloaddition)
- C/C=C1/C2=CCCC21: activation energy 2.65 ± 0.09 eV   ΔE 0.74 ± 0.01 eV


C=C/C=C/C(C)(Br)ON
- C[C@@](Br)(ON)[C@H]1C=CC1: activation energy 1.97 ± 0.03 eV   ΔE 0.44 ± 0.03 eV  (ring closure (ring of 4))
- C=CC/C=C(/C)Br.N=O: activation energy 2.18 ± 0.03 eV   ΔE 1.40 ± 0.03 eV
- Br.C=C=C/C=C(\C)ON: activation energy 2.35 ± 0.03 eV   ΔE 1.40 ± 0.03 eV  (loss of hydrogen bromide)
- C=CC/C=C(\C)Br.N=O: activation energy 2.38 ± 0.03 eV   ΔE 1.45 ± 0.03 eV


C[C@@H](O)[C@@H]1O[C@H](O)C1(C)C
- C[C@@H](O)[C@H](O)C(C)(C)C=O: activation energy 1.84 ± 0.02 eV   ΔE -0.37 ± 0.02 eV
- CC(C)=CC(C)O.O=CO: activation energy 2.08 ± 0.02 eV   ΔE -0.13 ± 0.02 eV  (retro-[2+2] cycloaddition)
- CC(C)=CO.CC(O)C=O: activation energy 2.56 ± 0.02 eV   ΔE 0.62 ± 0.02 eV  (retro-[2+2] cycloaddition)
- CC(C)[C@@H](OC=O)[C@@H](C)O: activation energy 3.62 ± 0.02 eV   ΔE -0.74 ± 0.02 eV
- CC1(C)COC1O.CC=O: activation energy 4.17 ± 0.02 eV   ΔE 0.82 ± 0.02 eV  (loss of acetaldehyde)


CO/C(O)=C1/C[C@@H](C)[SiH2][C@@H]1C
- CO.C[C@@H]1CC(=C=O)[C@@H](C)[SiH2]1: activation energy 1.95 ± 0.03 eV   ΔE 0.61 ± 0.03 eV  (loss of methanol)


CC(C)=NC=O.CCCC(O)O
- CCCC(O)OC(C)(C)NC=O: activation energy 1.49 ± 0.04 eV   ΔE -0.92 ± 0.04 eV  (addition)
- CC(C)(CCCC(O)O)/N=C\O: activation energy 2.08 ± 0.04 eV   ΔE -0.33 ± 0.04 eV  (addition)
- C.CCCC(O)O/C(C)=N\C=O: activation energy 3.77 ± 0.04 eV   ΔE -0.09 ± 0.04 eV


C=C=C(F)c1cc(C)on1
- C=C1C(F)=C2C=C(C)ON12: activation energy 2.05 ± 0.03 eV   ΔE 1.62 ± 0.03 eV  (ring closure (ring of 4))
- C#C/C(F)=C1/C=C(C)ON1: activation energy 2.33 ± 0.03 eV   ΔE 1.08 ± 0.03 eV  ([1,5] hydrogen shift)
- Cc1onc2c1CC=C2F: activation energy 5.13 ± 0.04 eV   ΔE -1.08 ± 0.03 eV


CC(O)C(=O)Br
- Br.CC=O.[C-]#[O+]: activation energy 1.41 ± 0.02 eV   ΔE 0.85 ± 0.02 eV
- C[C@@H]1O[C@@]1(O)Br: activation energy 2.72 ± 0.02 eV   ΔE 1.09 ± 0.02 eV
- CC(Br)C(=O)O: activation energy 2.81 ± 0.02 eV   ΔE -0.56 ± 0.02 eV
- C=CC(=O)Br.O: activation energy 3.26 ± 0.02 eV   ΔE 0.61 ± 0.02 eV  (loss of water)
- C/C(O)=C(\O)Br: activation energy 3.48 ± 0.02 eV   ΔE 0.67 ± 0.02 eV  ([1,3] hydrogen shift)